Calculated reactions, lowest barriers found (gas phase, electronic energies; reactants and products apart; closed-shell steps only)

Start: CCC(=S)BS.CCCBOC

| product | reaction energy (kJ/mol) | barrier (kJ/mol) |
|---|---|---|
| CCC.CCC(=S)BSBOC | -62 ± 4 | 141 ± 4 |


Start: C#CC([SiH3])P(S)Br

| product | reaction energy (kJ/mol) | barrier (kJ/mol) |
|---|---|---|
| C=C=C[SiH3].S=PBr | +40 ± 2 | 70 ± 2 |
| Br.C#CC([SiH3])P=S | +125 ± 2 | 181 ± 2 |
| [SiH3]C=C=CP(S)Br | -18 ± 2 | 192 ± 2 |


Start: C/N=N/C(C)=N.C[C@]1(N)C[C@H]1F

| product | reaction energy (kJ/mol) | barrier (kJ/mol) |
|---|---|---|
| C/C(N)=N/N(C)[C@@]1(F)C[C@]1(C)N | -122 ± 4 | 180 ± 4 |


Start: CCC(CS)SC=S

| product | reaction energy (kJ/mol) | barrier (kJ/mol) |
|---|---|---|
| CC[C@H]1CS[C@H](S)S1 | -40 ± 2 | 141 ± 2 |
| C/C=C/CS.S=CS | +102 ± 2 | 196 ± 2 |
| CCC(S)CSC=S | +1 ± 2 | 199 ± 3 |
| C/C=C\CS.S=CS | +108 ± 2 | 199 ± 2 |
| CC/C=C\S.S=CS | +104 ± 2 | 201 ± 2 |
| SC[C@H]1CC[C@@H](S)S1 | -46 ± 2 | 299 ± 2 |
| C=C(CC)SC=S.S | +92 ± 2 | 319 ± 2 |
| C=S.CCCSC=S | +110 ± 2 | 350 ± 2 |


Start: NC/C=[O+]/[B-](F)(F)F

| product | reaction energy (kJ/mol) | barrier (kJ/mol) |
|---|---|---|
| NCC(F)OB(F)F | +16 ± 2 | 110 ± 2 |
| N/C=C/[OH+][B-](F)(F)F | +41 ± 2 | 295 ± 2 |


Start: CCSOCS/C(C)=C/N

| product | reaction energy (kJ/mol) | barrier (kJ/mol) |
|---|---|---|
| C/C(=C\N)SCO.CC=S | +23 ± 3 | 239 ± 3 |
| C/C=C/N.CCSOC=S | +61 ± 3 | 302 ± 9 |
| C.CCSOCS[C]C=N | +275 ± 3 | 395 ± 3 |


Start: O=CC(=O)C1=CC1

| product | reaction energy (kJ/mol) | barrier (kJ/mol) |
|---|---|---|
| O[C]C1=CC1.[C-]#[O+] | +215 ± 1 | 259 ± 1 |
| O=CC1=C2CC2O1 | +192 ± 1 | 271 ± 1 |
| C=O.O=C=C1C=C1 | +196 ± 1 | 287 ± 1 |
| O=C1COC2C=C12 | +50 ± 1 | 293 ± 1 |


Start: CNC(C)CCON(C)C

| product | reaction energy (kJ/mol) | barrier (kJ/mol) |
|---|---|---|
| C=NC.CNC(C)CCO | -70 ± 3 | 254 ± 3 |
| C/C=N\C.CCON(C)C | +72 ± 3 | 432 ± 3 |